Computed reactions, easiest found (electronic energies, gas phase; reactants and products apart; ±3 kJ/mol)

Start: C=C(C)C(=N)S.NC(N)=C=C=S

| product | barrier (kJ/mol) | reaction energy (kJ/mol) |
|---|---|---|
| CC1(C(=N)S)CSC#CC1(N)N | 133 | 86 |
| CC1=C(S)NSC(=C=C(N)N)C1 | 149 | -25 |

Start: C=NC1(Br)CO1.CBOC(O)O

| product | barrier (kJ/mol) | reaction energy (kJ/mol) |
|---|---|---|
| C=NC(C)(Br)OB(C)OC(O)O | 154 | -329 |

Start: C=C(P)C(O)(CNC)SO

| product | barrier (kJ/mol) | reaction energy (kJ/mol) |
|---|---|---|
| C=C(P)C(O)(O)SCNC | 198 | -57 |
| C=C(P)C(=O)CNC.OS | 211 | 71 |
| C/C(P)=C(\O)SO.C=NC | 219 | 72 |
| CNC[C@](O)(SO)[C@@H]1CP1 | 238 | -9 |

Start: C=N[C@]1(S)N[C@H]2C(=C)O[C@]21N

| product | barrier (kJ/mol) | reaction energy (kJ/mol) |
|---|---|---|
| C=N[C@]1(S)N[C@@H](C(=C)[O-])C1=[NH2+] | 118 | 101 |
| C=NC(=S)[C@]1(N)OC(=C)[C@@H]1N | 136 | -53 |
| C=C1OC(=N)C1N/C(S)=N\C | 170 | -62 |
| C=C1OC(=N)C1N/C(S)=N/C | 177 | -91 |
| C=C1O[C@@]23NCN[C@]2(S)N[C@@H]13 | 261 | -17 |